Easiest reactions found, calculated (electronic energies, gas phase; products apart; closed-shell steps only; from a machine-learned potential, ±2 kJ/mol)

reactant: C=C(C)C(=O)/C=C/C(O)C(=C)C
product: C=C(C)C(=O)C/C=C/O.C=C=C
barrier: 284 kJ/mol
reaction energy: +150 kJ/mol

reactant: C=C(C)C(=O)/C=C/C(O)C(=C)C
product: C=C(C)C(=O)C/C=C(\O)C(=C)C
barrier: 367 kJ/mol
reaction energy: -48 kJ/mol


reactant: CCC(=O)OC#CCl
product: CC=C=O.O=C=CCl
barrier: 184 kJ/mol
reaction energy: +15 kJ/mol